Computed barriers and reaction energies (gas phase, no zero-point energy; products apart; closed-shell steps only)

C#C[C@@:1]1([CH3:2])CC[C@:3]1(C)N=[CH2:4]>>C#C[C:1](CC/[C:3](C)=N\[CH3:4])=[CH2:2]
broken C1–C3, C2–H5; formed C4–H5
barrier 39.8 ± 0.8 kcal/mol; reaction energy -3.9 ± 0.7 kcal/mol

C#C[C@@:1]1([CH3:2])CC[C@:3]1(C)N=[CH2:4]>>C#C[C:1](CC/[C:3](C)=N/[CH3:4])=[CH2:2]
broken C1–C3, C2–H5; formed C4–H5
barrier 44.2 ± 0.7 kcal/mol; reaction energy -4.4 ± 0.7 kcal/mol

C=N[C@@:3]1([CH3:4])CC[C@:2]1(C)C#[CH:1]>>C=N[C:3](CC[C:2](C)=C=[CH2:1])=[CH2:4]
broken C2–C3, C4–H5; formed C1–H5
barrier 45.1 ± 0.7 kcal/mol; reaction energy -3.1 ± 0.7 kcal/mol

CC[Si@H](C)[C:1]1=[CH:2][C@@](C)([SiH3:3])CO1>>CC[Si@H](C)[C@H:1]1OC[C@@]2(C)[C@@H:2]1[SiH2:3]2
broken Si3–H4; formed C1–H4, C2–Si3
barrier 60.4 ± 0.8 kcal/mol; reaction energy +16.5 ± 0.8 kcal/mol

CC[Si@H](C)C1=C[C@@:1](C)([SiH3:2])[CH2:3][O:4]1>>CC[SiH](C)/C(=C/[C:1](C)=[CH2:3])[O:4][SiH3:2]
broken C1–Si2, C3–O4; formed Si2–O4
barrier 62.3 ± 0.8 kcal/mol; reaction energy -14.7 ± 0.8 kcal/mol

CC[Si@H:1](C)[C:2]1=C[C@@](C)([SiH3])C[O:3]1>>CC[Si@@:1]1(C)[CH:2]=C[C@@](C)([SiH3])C[O:3]1
broken Si1–H4, C2–O3; formed Si1–O3, C2–H4
barrier 74.1 ± 0.8 kcal/mol; reaction energy -39.9 ± 0.8 kcal/mol

CC[Si@H](C)C1=C[C@:1]([SiH3])([CH3:2])[CH2:3][O:4]1>>CC[SiH](C)C(/C=[C:1](/[SiH3])[CH2:3][CH3:2])=[O:4]
broken C1–C2, C3–O4; formed C2–C3
barrier 74.1 ± 0.8 kcal/mol; reaction energy +4.6 ± 0.8 kcal/mol

CC[Si@H](C)[C:1]1=[CH:2][C@@:3](C)([SiH3:4])[CH2:5]O1>>CC[Si@H](C)[C@@H:1]1O[CH:5]=[C:3](C)[C@@H:2]1[SiH3:4]
broken C3–Si4, C5–H6; formed C1–H6, C2–Si4
barrier 85.7 ± 0.8 kcal/mol; reaction energy +5.2 ± 0.8 kcal/mol

CC1=[CH:1]OC[C:2]1(F)[Cl:3]>>CC1=[C:2](F)CO[CH:1]1[Cl:3]
broken C2–Cl3; formed C1–Cl3
barrier 36.1 ± 0.6 kcal/mol; reaction energy +2.2 ± 0.6 kcal/mol

CC1=CO[CH2:1][C:2]1(F)[Cl:3]>>Cc1co[cH:1][c:2]1F.[ClH:3]
broken C1–H4, C2–Cl3; formed Cl3–H4
barrier 36.7 ± 0.6 kcal/mol; reaction energy +8.4 ± 0.6 kcal/mol

CC1=CO[CH2:1][C:2]1(Cl)[F:3]>>Cc1co[cH:1][c:2]1Cl.[FH:3]
broken C1–H4, C2–F3; formed F3–H4
barrier 50.1 ± 0.6 kcal/mol; reaction energy 0.0 ± 0.6 kcal/mol

CC1=[CH:1]OC[C:2]1(Cl)[F:3]>>CC1=[C:2](Cl)CO[CH:1]1[F:3]
broken C2–F3; formed C1–F3
barrier 52.3 ± 0.6 kcal/mol; reaction energy -4.2 ± 0.6 kcal/mol

CC1=C[O:1][CH2:2][C:3]1(F)[Cl:4]>>C/C(C=[O:1])=[C:3](\F)[CH2:2][Cl:4]
broken O1–C2, C3–Cl4; formed C2–Cl4
barrier 53.9 ± 0.6 kcal/mol; reaction energy +1.9 ± 0.6 kcal/mol

C[C:1]1=C[O:2][CH2:3]C1(F)Cl>>C[C@@:1]1(C=[O:2])[C@@](F)(Cl)[CH2:3]1
broken O2–C3; formed C1–C3
barrier 63.1 ± 2.1 kcal/mol; reaction energy +13.4 ± 0.6 kcal/mol

ClC[CH:1]1[CH2:2]C=C[O:3][CH2:4]1>>C(C=[O:3])=[CH2:2].ClC[CH:1]=[CH2:4]
broken C1–C2, O3–C4
barrier 56.4 ± 0.6 kcal/mol; reaction energy +29.3 ± 0.6 kcal/mol

C1=COC[CH:3]([CH2:2][Cl:1])C1>>C1=COC[C:3](=[CH2:2])C1.[ClH:1]
broken Cl1–C2, C3–H4; formed Cl1–H4
barrier 62.3 ± 0.6 kcal/mol; reaction energy +18.9 ± 0.6 kcal/mol

ClC[CH:1]1C[CH:2]=C[O:3][CH2:4]1>>ClC[C:1](C[CH2:2]C=[O:3])=[CH2:4]
broken C1–H5, O3–C4; formed C2–H5
barrier 72.3 ± 0.6 kcal/mol; reaction energy +4.8 ± 0.6 kcal/mol

C1=CO[CH2:4][CH:3]([CH2:2][Cl:1])C1>>C1=CO[CH2:4][CH2:2][CH:3]([Cl:1])C1
broken Cl1–C2, C3–C4; formed Cl1–C3, C2–C4
barrier 79.7 ± 0.6 kcal/mol; reaction energy +3.2 ± 0.6 kcal/mol

ClC[CH:1]1CC=C[O:2][CH2:3]1>>ClC[C:1](C/C=C\[OH:2])=[CH2:3]
broken C1–H4, O2–C3; formed O2–H4
barrier 81.8 ± 0.6 kcal/mol; reaction energy +11.7 ± 0.6 kcal/mol

ClCC1[CH2:1]C=C[O:2][CH2:3]1>>ClCC(/[CH:1]=C\C=[O:2])[CH3:3]
broken C1–H4, O2–C3; formed C3–H4
barrier 89.5 ± 2.1 kcal/mol; reaction energy +3.8 ± 0.6 kcal/mol